Calculated barriers for different R in [R]C1=CCC1 with cyanomethanide (hydrogen transfer between molecules) (gas phase, electronic energies; relative to the pair in contact; lowest routes found)

R = bromo: BrC1=CCC1.[CH2-]C#N → BrC1=C[CH-]C1.CC#N

barrier, eV
FC(F)(F)c1ccc(C2=CCC2)cc1.[CH2-]C#N → CC#N.FC(F)(F)c1ccc([C-]2C=CC2)cc1: 0.57 ± 0.05
C#CC1=CCC1.[CH2-]C#N → CC#N.[CH-]=C=C1C=CC1: 0.68 ± 0.03
BrC1=CCC1.[CH2-]C#N → BrC1=C[CH-]C1.CC#N: 0.74 ± 0.03
CC#CC1=CCC1.[CH2-]C#N → CC#N.C[C-]=C=C1C=CC1: 0.79 ± 0.03
C=CC1=CCC1.[CH2-]C#N → C=C[C-]1C=CC1.CC#N: 0.82 ± 0.03